Calculated relative energies of isomers, eV (electronic energies, gas phase; best shapes found; from a machine-learned potential, ±0.02 eV)

C=C(Cl)/N=C/C(=O)CC < C=C(Cl)/N=C/C(O)=C\C < C=C(Cl)N=C=C(O)CC
0.00, 0.17, 1.19

N[C@@H]1[C@H]2CN[C@@H]1OC2 < N[C@@H]1CNC[C@H]1C=O < NC(C=O)C1CNC1 < O[C@@H]1N[C@H]1C1CNC1
0.00, 0.02, 0.88, 1.67